Calculated reactions, lowest barriers found (gas phase, no zero-point energy; products apart; closed-shell steps only; machine-learned potential, ±3 kJ/mol)

**CC#CC[C@@H](O)[C@@H](O)c1ccc(Cl)cc1**
→ C/C=C1\C[C@@H](O)[C@H](c2ccc(Cl)cc2)O1: energy change -91 kJ/mol   barrier 273 kJ/mol
→ CC#CC.O=CC(O)c1ccc(Cl)cc1: energy change 65 kJ/mol   barrier 386 kJ/mol

* * *

**CC1=C(O)[C@@H](N)[C@H](O)C=N1**
→ CC1=NC=C(O)[C@H](N)[C@H]1O: energy change -4 kJ/mol   barrier 166 kJ/mol
→ CC1=NCC(O)C(N)=C1O: energy change -22 kJ/mol   barrier 170 kJ/mol
→ CC(=N/C=C\O)/C(O)=C/N: energy change 44 kJ/mol   barrier 186 kJ/mol
→ CC1=NC[C@]2(O)[C@H](N)[C@]12O: energy change 59 kJ/mol   barrier 250 kJ/mol
→ CC1=NC[C@@H](O)[C@@H]2N[C@]12O: energy change 53 kJ/mol   barrier 267 kJ/mol
→ CC(=C=O)/N=C\C(O)CN: energy change 115 kJ/mol   barrier 389 kJ/mol

* * *

**C=C(F)[C@@H](S)O[C@@H](C)OC**
→ C=C(F)C=S.COC(C)O: energy change 46 kJ/mol   barrier 182 kJ/mol
→ C/C(F)=C/S.COC(C)=O: energy change -74 kJ/mol   barrier 201 kJ/mol
→ CO[C@H](C)O[C@@H]1S[C@]1(C)F: energy change -14 kJ/mol   barrier 234 kJ/mol
→ CC=O.COC/C(F)=C/S: energy change 54 kJ/mol   barrier 275 kJ/mol